Calculated reactions, lowest barriers found (gas phase, electronic energies; reactants and products apart; ±0.8 kcal/mol)

product, barrier, reaction energy (kcal/mol)

From CN=[N+]=[N-].Cl[SiH2]c1ccccc1
CN1N=N[C@@]2([SiH2]Cl)C=CC=C[C@@H]12	30.6	+6.4
CN1N=N[C@@H]2C([SiH2]Cl)=CC=C[C@@H]21	32.9	+3.9
CN1N=N[C@@H]2C=CC([SiH2]Cl)=C[C@@H]21	33.8	+5.5
From N#CC[SiH2]Cl.Oc1ccccc1
Cl.N#CC[SiH2]Oc1ccccc1	21.2	+0.6
N=C(C[SiH2]Cl)C1C=CC=CC1=O	32.2	+9.8
N#CC[SiH](Cl)Oc1ccccc1.[H][H]	36.3	-21.4
CC#N.Cl[SiH2]Oc1ccccc1	40.0	-25.2
N#CC[Si@@H](Cl)[C@H]1C=CCC=C1O	46.5	-2.2
N#CC[Si@@H](Cl)[C@H]1C=CC=C[C@@H]1O	53.2	+1.6
N#C[C@@H]([SiH2]Cl)[C@@H]1C=CCC(O)=C1	62.7	+10.1
From CN[C@@]1(C)OC[C@@H]1C
C/C=C(\C)NC.C=O	38.2	+15.7
C=CC.CNC(C)=O	55.6	-10.3
CC1=C(C)OC1.CN	72.2	+27.7
From CNCC(=O)O.OCCN=C=S
CNCC(=O)O/C(S)=N/CCO	25.6	+4.7